Calculated reaction energies (gas phase, no zero-point energy; reactants and products apart; closed-shell steps only)

CC(C)(O)[CH:1]1[CH2:2][CH2:3][O:4]1 → CC(C)(O)[CH:1]=[CH2:2].[CH2:3]=[O:4] (retro-[2+2] cycloaddition): broken C1–O4, C2–C3; reaction energy 0.61 ± 0.01 eV

CC(C)(O)[CH:1]1[CH2:2][CH2:3][O:4]1 → CC(C)(O)[CH:1]=[O:4].[CH2:2]=[CH2:3] (retro-[2+2] cycloaddition): broken C1–C2, C3–O4; reaction energy 0.30 ± 0.01 eV

C[C:1](C)([OH:2])[CH:3]1CCO1 → C[C:1](C)=[C:3]1CCO1.[OH2:2] (loss of water): broken C1–O2, C3–H4; formed O2–H4; reaction energy 0.52 ± 0.01 eV

C[C:1](C)([OH:2])[CH:3]1CCO1 → C1C[CH2:3]O1.C[C:1](C)=[O:2] (loss of acetone): broken C1–C3, O2–H4; formed C3–H4; reaction energy 0.71 ± 0.01 eV

CC(C)(O)[CH:1]1[CH2:2]C[O:3]1 → CC(C)(O)/[CH:1]=[CH:2]/C[OH:3] (rearrangement): broken C1–O3, C2–H4; formed O3–H4; reaction energy -0.25 ± 0.01 eV

C[C:2](C1CCO1)([CH3:1])[OH:3] → C[C:2](C1CCO1)=[O:3].[CH4:1] (loss of methane): broken C1–C2, O3–H4; formed C1–H4; reaction energy 0.51 ± 0.01 eV

ClC[C:1]1=[CH:2]CO1.O=[C:3]=C1C[PH:4]1 → O=[C:3](C1=[P:4]C1)[C:1]1(CCl)OC[CH2:2]1 (addition): broken P4–H5; formed C1–C3, C2–H5; reaction energy -1.30 ± 0.03 eV

Cl[CH2:1]C1=[CH:2]CO1.O=[C:3]=[C:4]1CP1 → O=[C:3]([C@H:2]1CO/C1=[CH:1]\Cl)[C@@H:4]1CP1 (addition): broken C1–H5; formed C2–C3, H5–C4; reaction energy -1.81 ± 0.03 eV

CC(CO)([SH:1])[CH:2]=[S:3] → C[C@]1(CO)[S:1][C@@H:2]1[SH:3] (rearrangement): broken S1–H4; formed S1–C2, S3–H4; reaction energy -0.06 ± 0.02 eV

C[C:1](S)(C=[S:2])[CH2:3][OH:4] → C/[C:1](S)=C\[SH:2].[CH2:3]=[O:4] (loss of formaldehyde): broken C1–C3, O4–H5; formed S2–H5; reaction energy 0.99 ± 0.02 eV

C[C:1](S)([CH:2]=S)[CH2:3]O → C/[C:1](S)=[CH:3]/O.S=[CH2:2] (fragmentation): broken C1–C2, C3–H4; formed C2–H4; reaction energy 1.07 ± 0.02 eV

CC(S)(C[OH:3])[CH:1]=[S:2] → CC1(S)C[O:3][S:2][CH2:1]1 (rearrangement): broken O3–H4; formed C1–H4, S2–O3; reaction energy 0.20 ± 0.02 eV